Lowest calculated barriers found (gas phase, electronic energies; products apart; machine-learned potential, ±0.4 kcal/mol)

From N=C=CNN
  N.N#CC=N   Ea = 34.5 kcal/mol; ΔE -36.2 kcal/mol
  N=C[CH-][NH+]=N   Ea = 38.2 kcal/mol; ΔE -6.1 kcal/mol
  N=C/C=N/N   Ea = 49.2 kcal/mol; ΔE -25.3 kcal/mol
  NNC1C=N1   Ea = 61.3 kcal/mol; ΔE 10.4 kcal/mol
  N#C/C=N\N.[H][H]   Ea = 77.6 kcal/mol; ΔE -6.2 kcal/mol